Isomers, calculated energies in kcal/mol (gas phase, electronic energies; best shapes found; machine-learned potential)

C/C(F)=N/CSC=O  0.0
CC(F)(C=O)N1CS1  29.7 ± 0.6
CC1(F)C=[O+]CN1[S-]  53.6 ± 2.1

---

CC#CC(=O)C1(C)CS1  0.0
CC#CC(=O)/C(C)=C\S  0.7 ± 0.6
C=C(C)SC(C)=C=C=O  2.9 ± 0.6
CC#CC(=O)C(C)C=S  5.9 ± 0.6
CC1=C2C(=O)C2(C)CS1  14.8 ± 0.6
C=C=C=C(O)C1(C)CS1  18.0 ± 0.6

---

C/C=C\CC(=O)C1CP1O  0.0
C=C(PO)C(=O)C/C=C\C  10.8 ± 0.7
C=C1P(O)C1(O)C/C=C\C  33.1 ± 0.7
C=C[C@@H]1C[C@@]1(O)C(=C)PO  34.1 ± 0.7

---

C=C(OC)C(N)O  0.0
CO[C@@]1(C)O[C@H]1N  6.5 ± 0.5
CO[C@@]1(C)O[C@@H]1N  8.1 ± 0.5
CO[C@@]1(C)N[C@@H]1O  13.5 ± 0.5

---

CSC1=C(C(C)C)C=CC1  0.0
C#C[C@H]1[C@@H](SC)CC[C@@H]1C  23.2 ± 0.7
C#CC(C(=C)SC)C(C)C  36.1 ± 0.7
C=C(SC)C1C=C1C(C)C  49.4 ± 0.7

---

CC1=C(O)C(=O)CCC1  0.0
C=C1CCCC(O)C1=O  12.4 ± 0.4
CC(=C=O)CCCC=O  30.2 ± 0.4
C=C1CCC[C@@H]2O[C@]12O  32.2 ± 0.4
C=C(C=O)CC/C=C/O  36.3 ± 0.4
CC(=C=O)CC/C=C\O  39.4 ± 0.4
CC(=C=O)CC/C=C/O  39.5 ± 0.4